Isomers, calculated energies in kJ/mol (gas phase, electronic energies; best shapes found; from a machine-learned potential, ±2 kJ/mol)

| isomer | energy |
|---|---|
| C/C=C/[C@H](C)[C@@](C)(O)F | 0 |
| CC[C@H]1O[C@@](C)(F)[C@H]1C | 32 |
| CCC(O)/C(C)=C(/C)F | 50 |
| CC[C@H]1[OH+][C@@](C)(F)[C-]1C | 410 |

---

| isomer | energy |
|---|---|
| CC[C@H]1CC(Br)=C(N)[C@@H]1N | 0 |
| CC[C@H]1C[C@@H](Br)C(=N)[C@@H]1N | 8 |
| CC[C@@H](CCBr)[C@@H](N)C#N | 21 |
| CCCCC(Br)C(=N)C=N | 69 |
| CC[C@H](C=N)C[C@@H](Br)C=N | 86 |
| C=C(CC)C(N)/C(N)=C\Br | 102 |

---

| isomer | energy |
|---|---|
| CC1=C2CO[C@]2(C)[C@@](C)(O)O1 | 0 |
| C=C=C(CO)C(=C)C(C)(O)O | 6 |
| C=C=C1COC1(C)C(C)(O)O | 30 |
| C=C(OCC#CC)C(C)(O)O | 37 |

---

| isomer | energy |
|---|---|
| Cc1c[nH]c(=S)o1 | 0 |
| CC(=O)CN=C=S | 25 |
| O=C1CN=C(S)C1 | 26 |
| CC1C=NC(=S)O1 | 50 |
| C/C(O)=C\N=C=S | 52 |
| C=C(O)CN=C=S | 70 |
| C=C1CN=C(S)O1 | 78 |
| C/C([O-])=C/N=C=[SH+] | 190 |

---

| isomer | energy |
|---|---|
| CC1=NC(=O)N(C)C1 | 0 |
| C=C(CNC)N=C=O | 103 |
| C/N=C/C(C)=N\C=O | 128 |
| CN1CC1(C)N=C=O | 138 |
| C=NC/C(C)=N\C=O | 147 |
| C/N=C\C(C)=N/C=O | 156 |
| C/N=C(\C)COC#N | 187 |
| CC(=O)/N=C1\CN1C | 207 |

---

| isomer | energy |
|---|---|
| O=CC1(PCl)CC1 | 0 |
| CCC(=P)C(=O)Cl | 9 |
| O=C(Cl)C1(P)CC1 | 37 |
| O=C=C(P)CCCl | 47 |
| PC1=C(Cl)OCC1 | 52 |